Partners for COCOCC(C)(C)C: lowest calculated barriers found (electronic energies, gas phase; reactants and products apart; closed-shell steps only; ±3 kJ/mol)

| partner | products | barrier (kJ/mol) | reaction energy (kJ/mol) |
|---|---|---|---|
| hydrogen bromide | CC(C)(C)CO.COCBr | 106 | -9 |
| formonitrile oxide | COCOCC(C)(C)C/C=N\O | 187 | -135 |
| hydrogen cyanide | CC(C)(C)COCOCC=N | 300 | -44 |
| hydroxyborane | COBO.COCC(C)(C)C | 176 | -181 |
| hydrogen fluoride | CC(C)(C)CO.COCF | 185 | +6 |
| phosphaethene | COCCPOCC(C)(C)C | 214 | -168 |